Calculated start, saddle point and product (electronic energies, gas phase; ±0.5 kcal/mol)

C=C(CCN)SS → C=C(C)SS.C=N

Start (Å)
C 0.813 1.398 1.336
C 0.001 0.864 0.418
C 0.459 -0.030 -0.692
C -0.051 -1.470 -0.560
N 0.362 -2.180 0.640
S -1.741 1.115 0.663
S -2.481 1.455 -1.215
H 0.442 2.051 2.113
H 1.871 1.175 1.320
H 0.121 0.377 -1.648
H 1.551 -0.026 -0.702
H 0.292 -2.036 -1.426
H -1.141 -1.472 -0.593
H 1.372 -2.199 0.709
H 0.026 -1.699 1.465
H -2.230 2.771 -1.286

Saddle point (Å), 49.0 kcal/mol above the start
C 0.638 0.589 1.576
C -0.021 0.934 0.367
C 0.466 0.450 -0.834
C 0.032 -1.509 -0.505
N 0.409 -1.881 0.727
S -1.687 1.471 0.603
S -2.640 1.195 -1.178
H 0.180 0.906 2.509
H 1.718 0.690 1.564
H -0.048 0.664 -1.760
H 1.539 0.328 -0.903
H 0.615 -1.822 -1.364
H -1.035 -1.423 -0.675
H 1.386 -2.167 0.718
H 0.462 -0.707 1.440
H -2.347 2.378 -1.742

Product (Å), 18.2 kcal/mol from the start
C 0.670 0.843 1.462
C 0.028 1.106 0.131
C 0.694 1.272 -1.011
C -0.200 -2.465 -0.106
N 0.515 -2.622 0.935
S -1.737 1.154 0.298
S -2.473 1.333 -1.593
H 0.308 1.544 2.215
H 1.748 0.952 1.376
H 0.191 1.442 -1.951
H 1.774 1.230 -1.006
H -0.161 -3.119 -0.976
H -0.898 -1.633 -0.141
H 1.118 -3.436 0.831
H 0.452 -0.171 1.798
H -2.360 2.665 -1.719

Bond lengths, start to saddle to product (Å; atoms in order): C3–C4 1.53, 2.03, 3.95; N5–H15 1.01, 1.37, 2.60; C1–H15 3.20, 1.32, 1.09